Isomers, calculated energies in kcal/mol (gas phase, no zero-point energy; best shapes found; from a machine-learned potential, ±0.5 kcal/mol)

isomer,energy
CCC1(CCl)CC=CS1,0.0
CC[C@H]1CC=CS[C@H]1Cl,1.0
CC/C(=C/Cl)C/C=C\S,20.5
CC[C@H]1C[C@H](C=S)[C@H]1Cl,22.5

---

isomer,energy
C/C=N/N=C(\C)Br,0.0
C=CN/N=C(\C)Br,10.3
C[C@H]1N=N[C@]1(C)Br,12.6
C=C(Br)/N=N/CC,17.2
C/C=N/N1CC1Br,24.3
C=C(Br)/N=N\CC,25.1

---

isomer,energy
C[C@@H]1[C@@H](C)S[C@H]1F,0.0
C=CSCC(C)F,6.2
C=CSC(F)CC,7.2

---

isomer,energy
C/C=N/[SiH2]OC(C)C=N,0.0
C/C=N\[SiH2]OC(C)C=N,0.9
CCN1N=CC(C)O[SiH2]1,4.8
C=C/C=N\N(CC)[SiH2]O,14.8
C/C=C\N=[N+](\CC)[SiH2][O-],39.5
CCN1N[C]C(C)O[SiH2]1,45.6

---

isomer,energy
C=C(C)NC=O,0.0
CC(C)=NC=O,4.1
C=C(C)/N=C\O,11.6
CC1=NC(O)C1,22.5

---

isomer,energy
C/C=C(\C)P(C)Br,0.0
C=C(CC)P(C)Br,2.1
CCC1(C)CP1Br,2.5
CC/C(C)=C/PBr,6.8
C/C=C(\C)CPBr,6.9
C=C(CC)CPBr,8.2
CCC1(Br)CP1C,21.0
C=P(Br)=C(C)CC,47.1

---

isomer,energy
BrCC/C=C1\N=CCO1,0.0
C=COC(C#N)CCBr,5.2
O=CCN=C=CCCBr,19.2
[O-]/C=C\[N+]#CCCCBr,27.9
OC1CN1C#CCCBr,50.0